Calculated barriers (electronic energies, gas phase)

Reactions of ClCOC1=CCCPO1

| product | barrier (eV) |
|---|---|
| ClCOC1=[O+][P-]CCC1 | 1.73 ± 0.03 |
| C=CC(=O)OCCl.C=P | 2.35 ± 0.03 |
| Cl[C@]12OC[C@@H]1CCPO2 | 2.91 ± 0.03 |
| O=C1OPCCC1CCl | 3.23 ± 0.09 |
| C=CC(OCCl)OP=C | 3.28 ± 0.03 |
| C=C/C=C(\OP)OCCl | 3.35 ± 0.03 |
| C=PO/C(=C\C)OCCl | 3.67 ± 0.09 |
| O=PCC/C=C/OCCl | 3.71 ± 0.03 |

Reactions of C=CNSNC

| product | barrier (eV) |
|---|---|
| CC=N.CN=S | 1.79 ± 0.02 |
| C=CN=S.CN | 2.15 ± 0.02 |
| CNC/C=[NH+]\[S-] | 2.78 ± 0.09 |
| C/C=N/SNC | 2.83 ± 0.02 |

Reactions of CC(C)(O)CC(=O)CS

| product | barrier (eV) |
|---|---|
| C=C(O)CS.CC(C)=O | 1.72 ± 0.03 |
| CC1(C)CC(O)(CS)O1 | 2.28 ± 0.03 |
| C=C(C)O.C=C(O)CS | 2.64 ± 0.03 |
| CC(C)=CC(=O)CS.O | 2.95 ± 0.03 |
| CC(C)(O)C/C(O)=C\S | 2.97 ± 0.03 |
| C=C(C)CC(=O)CS.O | 3.15 ± 0.03 |
| CC(C)(C)O.O=C1CS1 | 3.26 ± 0.03 |
| CC(=O)CS.CC(C)=O | 3.77 ± 0.03 |
| C=S.CC(C)(O)CC=O | 5.11 ± 0.03 |

Reactions of C=C(C#COCCO)CC

| product | barrier (eV) |
|---|---|
| C=C(C=C=O)CC.C=CO | 1.64 ± 0.02 |
| C=C(C=C1OCCO1)CC | 2.44 ± 0.02 |
| C=C(CC)C1[C]OCCO1 | 2.79 ± 0.02 |
| C=COC#CC(=C)CC.O | 3.28 ± 0.02 |